Loss of fluoromethane, calculated barrier and reaction energy (gas phase, electronic energies; products apart; closed-shell steps only)

(barrier, reaction energy; kJ/mol)
- C[C@@H](CF)[C@H](F)S → C/C=C(/F)S.CF: 398 ± 9, 115 ± 2
- CC(C)(S)COCF → CC(C)(S)C=O.CF: 375 ± 2, 51 ± 2
- COC(F)OC=S → CF.O=COC=S: 314 ± 2, 34 ± 2
- CC[C@@H](CO)[C@@](F)(CC)OC → CCC(=O)C(CC)CO.CF: 328 ± 3, 37 ± 3
- CCOC(C)(N)CF → CCOC(C)=N.CF: 354 ± 2, 40 ± 2